Calculated reactions, lowest barriers found (gas phase, electronic energies; relative to separate molecules; products apart, ions in contact; closed-shell steps only; from a machine-learned potential)

reaction, reaction energy, barrier (kcal/mol)
C=C(C)C1(S)OCCO1>>C=C(C)C(=S)OCCO  -2.0 ± 0.6  36.1 ± 0.6
C=C(C)C1(S)OCCO1>>CC(CS)=C1OCCO1  -1.7 ± 0.6  37.1 ± 0.7
C=C(C)C1(S)OCCO1>>CC1(C)SC12OCCO2  -1.2 ± 0.6  51.0 ± 0.6
C=C(C)C1(S)OCCO1>>CC1(S)CC12OCCO2  12.5 ± 0.6  55.0 ± 0.6
C=C(C)C1(S)OCCO1>>CC1CSC12OCCO2  -6.1 ± 0.6  60.4 ± 2.1
C=C(C)C1(S)OCCO1>>C=C(C)C(=O)S.CC=O  -2.7 ± 0.6  80.0 ± 0.6
CC1=C(F)C(C)(C)[C@@]2(C)C[C@@H]12>>C=C1CC=C(C)C(F)C1(C)C  -8.5 ± 0.8  63.7 ± 0.8
CC1=C(F)C(C)(C)[C@@]2(C)C[C@@H]12>>CC1=CC=C(C)C(C)(C)C1F  -12.7 ± 0.8  64.0 ± 0.8
CC1=C(F)C(C)(C)[C@@]2(C)C[C@@H]12>>C=C1C(C)=C(F)C(C)(C)C1C  -10.7 ± 0.8  66.4 ± 2.1
CC1=C(F)C(C)(C)[C@@]2(C)C[C@@H]12>>CC1=CCC(C)=C(C)C1(C)F  -13.9 ± 0.8  75.5 ± 0.8
CC1=C(F)C(C)(C)[C@@]2(C)C[C@@H]12>>C=C1C(C)C(C)=C(F)C1(C)C  -6.7 ± 0.8  84.8 ± 2.1
CC1=C(F)C(C)(C)[C@@]2(C)C[C@@H]12>>CC1=C(F)C(C)(C)C(C)C=C1  -10.0 ± 0.8  99.0 ± 0.8
CC(C)([SiH3])C(C)(O)S>>CC(=S)C(C)(C)[SiH3].O  9.1 ± 0.6  39.1 ± 0.6
CC(C)([SiH3])C(C)(O)S>>CC(=O)C(C)(C)[SiH3].S  6.2 ± 0.6  39.2 ± 0.6
CC(C)([SiH3])C(C)(O)S>>C=C(O)C(C)(C)[SiH3].S  18.0 ± 0.6  49.8 ± 0.6
CC(C)([SiH3])C(C)(O)S>>C=C(S)C(C)(C)[SiH3].O  15.4 ± 0.6  65.6 ± 0.6
CC(C)([SiH3])C(C)(O)S>>CC(C)C(C)(S)O[SiH3]  -24.8 ± 0.6  79.8 ± 0.6
CC(C)([SiH3])C(C)(O)S>>CC(=O)S.CC(C)[SiH3]  5.0 ± 0.6  83.5 ± 0.6
C[C@@]1([C@@H](Cl)ON)NC1=S>>C[C@]1([C@@H](Cl)ON)SC1=N  -13.2 ± 0.6  25.9 ± 0.7
C[C@@]1([C@@H](Cl)ON)NC1=S>>C/C(=C\ON)NC(=S)Cl  -17.5 ± 0.6  40.6 ± 0.6
C[C@@]1([C@@H](Cl)ON)NC1=S>>C[C@@H](N=C=S)[C@@H](Cl)ON  -32.0 ± 0.6  47.1 ± 0.6
C[C@@]1([C@@H](Cl)ON)NC1=S>>C[C@@]1([C@@H](Cl)ON)N=C1S  2.8 ± 0.7  58.3 ± 0.6
C=C=C(Cl)OCO>>C=CC(=O)Cl.C=O  -20.1 ± 0.5  26.6 ± 0.5
C=C=C(Cl)OCO>>CC#CCl.O=CO  -8.9 ± 0.5  48.3 ± 0.5
C=C=C(Cl)OCO>>C=O.CC(Cl)=C=O  -3.5 ± 0.5  48.4 ± 0.5
C=C=C(Cl)OCO>>CC1=C(Cl)OCO1  -23.9 ± 0.5  61.8 ± 0.5
C1=CO[SiH2]C1.CC(=O)ONS>>CC(=O)ON(S)C1CC[SiH2]O1  -20.6 ± 0.8  40.6 ± 0.8
C1=CO[SiH2]C1.CC(=O)ONS>>C[C@@](O)(ONS)[C@@H]1C=C[SiH2]O1  -1.8 ± 0.8  41.8 ± 0.8
C1=CO[SiH2]C1.CC(=O)ONS>>C=C(ONS)OC1CC[SiH2]O1  7.8 ± 0.8  45.2 ± 0.8
C1=CO[SiH2]C1.CC(=O)ONS>>CC(=O)ON(S)C1CO[SiH2]C1  -16.0 ± 0.8  55.6 ± 0.8
CNNCO>>C=O.CNN  20.2 ± 0.3  45.0 ± 0.4
CNNCO>>C=NNC.O  6.4 ± 0.3  60.0 ± 0.3
CNNCO>>C[N-]/[NH+]=C\O.[H][H]  43.7 ± 0.3  65.7 ± 0.3
CNNCO>>C=N.NCO  -3.5 ± 0.4  73.4 ± 0.4
CNNCO>>CNNC=O.[H][H]  10.1 ± 0.3  79.1 ± 0.4
FCNS.N=C=C1NC1=O>>FC[NH+]=S.N=C=CC(=N)[O-]  -2.5 ± 2.1  24.1 ± 0.8